Calculated relative energies of isomers, kcal/mol (gas phase, no zero-point energy; best shapes found; ±0.4 kcal/mol)

| isomer | energy |
|---|---|
| COC1(O)CC/C(=C\O)C1 | 0.0 |
| COC1(O)CC=COCC1 | 10.3 |
| C#CCC(O)(CCO)OC | 31.5 |